Lowest calculated barriers found (electronic energies, gas phase; products apart; closed-shell steps only; from a machine-learned potential, ±0.4 kcal/mol)

CC(=O)CCCCCO
  C=C(O)CCCCCO   reaction energy +12.7 kcal/mol, Ea = 70.3 kcal/mol  ([1,3] hydrogen shift)
  C=CCCCC(C)=O.O   reaction energy +11.6 kcal/mol, Ea = 71.3 kcal/mol  (loss of water)
  CCCCCOC(C)=O   reaction energy -12.3 kcal/mol, Ea = 72.2 kcal/mol
  C/C(O)=C/CCCCO   reaction energy +10.5 kcal/mol, Ea = 73.0 kcal/mol  ([1,3] hydrogen shift)
  C[C@]1(O)CCC[C@@H]1CO   reaction energy -3.8 kcal/mol, Ea = 80.4 kcal/mol
  C=CCCCO.CC=O   reaction energy +30.0 kcal/mol, Ea = 82.2 kcal/mol  (loss of acetaldehyde)
  C=O.CCCCC(C)=O   reaction energy +18.5 kcal/mol, Ea = 93.3 kcal/mol  (loss of formaldehyde)